Computed reactions and their energies (electronic energies, gas phase; products apart; closed-shell steps only; machine-learned potential, ±0.6 kcal/mol)

NC(=O)COB(O)O
  NC1(O)COB(O)O1   reaction energy 10 kcal/mol
  N=C(O)COB(O)O   reaction energy 13 kcal/mol
  N/C(O)=C\OB(O)O   reaction energy 23 kcal/mol
  N.O=C=COB(O)O   reaction energy 47 kcal/mol

O=C1COC=C1Cl
  O=C/C(Cl)=C1\CO1   reaction energy 36 kcal/mol
  Oc1cocc1Cl   reaction energy 3 kcal/mol
  O=C1C[OH+][C-]=C1Cl   reaction energy 73 kcal/mol

CC(=O)O[C@H]1C[C@@H]2CCC[C@H]1C2
  C1=C[C@@H]2CCC[C@H]1C2.CC(=O)O   reaction energy 25 kcal/mol
  C=C=O.O[C@H]1C[C@@H]2CCC[C@H]1C2   reaction energy 41 kcal/mol
  CC(=O)OCCC1CC=CCC1   reaction energy 17 kcal/mol

ClC[C@H]1C[C@@H]2CCC[C@H]1C2
  C=C1C[C@@H]2CCC[C@H]1C2.Cl   reaction energy 18 kcal/mol
  C[C@@H]1CCC[C@H](/C=C\Cl)C1   reaction energy 17 kcal/mol

CC[C@]12CON(C)[C@H]1O2
  CCC(C=O)O/C=N\C   reaction energy -40 kcal/mol
  C=N[C@H]1O[C@@]1(CC)CO   reaction energy -25 kcal/mol
  C/C=C1/CON(C)C1O   reaction energy -10 kcal/mol
  CCC1CON(C)C1=O   reaction energy -34 kcal/mol